Calculated reactions (electronic energies, gas phase; relative to separate molecules; closed-shell steps only)

reaction, barrier (kcal/mol)
[N-]=[N+]=NC(=O)CBr -> BrCc1nnno1 | 18.9 ± 0.5
[N-]=[N+]=NC(=O)CBr -> N#N.O=C=NCBr | 28.7 ± 0.5
[N-]=[N+]=NC(=O)CBr -> O=C=CBr.[N-]=[N+]=N | 64.6 ± 0.5
[N-]=[N+]=NC(=O)CBr -> [N-]=[N+]=N/C(O)=C\Br | 70.0 ± 0.5
[N-]=[N+]=NC(=O)CBr -> O=C1CN(Br)N=N1 | 90.5 ± 2.1
O=C(O)C1C=CC=C1 -> O=C(O)C1=CC=CC1 | 24.6 ± 0.3
O=C(O)C1C=CC=C1 -> C1=CCC=C1.O=C=O | 42.1 ± 0.4
O=C(O)C1C=CC=C1 -> O[C@]12O[C@@H]3C=C[C@H]1[C@@H]32 | 70.0 ± 0.3
C=C(F)C(C)F -> C=CC(=C)F.F | 61.0 ± 0.4
C=C(F)C(C)F -> CC1CC1(F)F | 70.5 ± 2.0
C=C(F)C(C)F -> C#CC(C)F.F | 76.8 ± 0.4
C=C(F)C(C)F -> C/C(F)=C(\C)F | 80.0 ± 0.4
C=C(F)C(C)F -> C=C=C(C)F.F | 82.8 ± 0.4
C=C(F)C(C)F -> C=CC(C)(F)F | 106.5 ± 0.5
CN[C@]1(C)C[Si@@H](Cl)S1 -> C/[NH+]=C(/C)C[SiH]([S-])Cl | 5.5 ± 0.6
CN[C@]1(C)C[Si@@H](Cl)S1 -> C/[NH+]=C(\C)C[SiH]([S-])Cl | 5.8 ± 0.6
CN[C@]1(C)C[Si@@H](Cl)S1 -> C/N=C(\C)S[SiH](C)Cl | 54.4 ± 0.6
ClC=C(Cl)Cl.OC(O)=CF -> O=C(O)[C@H](F)[C@@H](Cl)C(Cl)Cl | 24.7 ± 0.7
ClC=C(Cl)Cl.OC(O)=CF -> O=C(O)C(F)C(Cl)(Cl)CCl | 25.0 ± 0.7
ClC=C(Cl)Cl.OC(O)=CF -> Cl.O=C(O)C(F)/C(Cl)=C\Cl | 29.7 ± 0.7
O=CC1CCC1.OC1(S)CN1 -> O[C@H](O[C@@]1(S)CN1)C1CCC1 | 37.0 ± 0.8
C=C1C=CC1F.C[SiH2]C(N)=S -> C[SiH2][C@]1(N)CC2=C[C@@H](S1)[C@@H]2F | 28.5 ± 0.8
C=C1C=CC1F.C[SiH2]C(N)=S -> C[SiH2][C@]1(N)CC2=C[C@H](S1)[C@H]2F | 29.6 ± 0.8
C=C1C=CC1F.C[SiH2]C(N)=S -> C[SiH2][C@]1(N)SCC2=C[C@@H]1[C@@H]2F | 31.1 ± 0.8
C=C1C=CC1F.C[SiH2]C(N)=S -> C[SiH2]C(=N)S[C@]1(C)C=C[C@H]1F | 31.7 ± 0.8
C=C1C=CC1F.C[SiH2]C(N)=S -> C[Si@H](CC1=CC[C@@H]1F)C(N)=S | 43.8 ± 0.8
C=C1C=CC1F.C[SiH2]C(N)=S -> C[Si@H](CC1=CC[C@H]1F)C(N)=S | 45.0 ± 0.8
C=C1C=CC1F.C[SiH2]C(N)=S -> CC1=C[C@H]([Si@@H](C)C(N)=S)[C@H]1F | 46.3 ± 0.8
C=C1C=CC1F.C[SiH2]C(N)=S -> C=C1C=CC1F.C[SiH2]C(=N)S | 51.8 ± 0.8
[N-]=[N+]=NC(=O)Cc1ccc(Cl)cc1 -> Clc1ccc(Cc2nnno2)cc1 | 18.2 ± 0.9
[N-]=[N+]=NC(=O)Cc1ccc(Cl)cc1 -> N#N.O=C=NCc1ccc(Cl)cc1 | 26.8 ± 0.9
[N-]=[N+]=NC(=O)Cc1ccc(Cl)cc1 -> O=C=Cc1ccc(Cl)cc1.[N-]=[N+]=N | 59.6 ± 0.9
C/N=C(/SC)C(C)(C)O -> C=C(C)/C(=N\C)SC.O | 68.4 ± 0.6
C/N=C(/SC)C(C)(C)O -> C=NC(SC)=C(C)C.O | 73.3 ± 0.7
C[SiH2]/C=C(\C)CC=N -> C#N.C=C(C)C[SiH2]C | 41.9 ± 0.6
C[SiH2]/C=C(\C)CC=N -> C[SiH2]/C=C(C)/C=C/N | 61.7 ± 0.6
C[SiH2]/C=C(\C)CC=N -> C.C=C(C=[SiH2])CC=N | 78.9 ± 0.6
C[SiH2]/C=C(\C)CC=N -> C=C(C)/C=[SiH]/C.C=N | 85.3 ± 0.6
C[SiH2]/C=C(\C)CC=N -> C[SiH2][C@H]1N=CC[C@@H]1C | 86.8 ± 0.6
C[SiH2]/C=C(\C)CC=N -> C#N.C[SiH2]C=C(C)C | 95.7 ± 0.7
CC(=O)N=[N+]=[N-].CN=[N+]=[N-] -> CN1N=NOC1(C)N=[N+]=[N-] | 27.6 ± 0.7
CC(=O)N=[N+]=[N-].CN=[N+]=[N-] -> CN1N=NC(C)(N=[N+]=[N-])O1 | 39.5 ± 0.7
CC(=O)N=[N+]=[N-].CN=[N+]=[N-] -> CC(=O)N1N=NN(C)[N+]1=[N-] | 48.0 ± 0.7
C/C(F)=C\S.CC(C)=NC=S -> C/C(F)=C\SC(C)(C)/N=C\S | 9.0 ± 0.8
C/C(F)=C\S.CC(C)=NC=S -> CC1(C)N=CS[C@](C)(F)[C@H]1S | 21.2 ± 0.8
C/C(F)=C\S.CC(C)=NC=S -> CC(C)(C/C(F)=C\S)/N=C\S | 44.1 ± 0.9